Calculated reaction path (gas phase, electronic energies; ±2 kJ/mol)

COC(N)C#N → CO.N#CC=N (loss of methanol)

Start (Å)
C -0.715 1.470 -0.428
O -0.898 0.091 -0.145
C 0.313 -0.629 -0.106
N 0.092 -2.030 0.028
C 1.145 -0.154 1.030
N 1.762 0.263 1.913
H -0.189 1.604 -1.378
H -0.152 1.964 0.366
H -1.704 1.906 -0.497
H 0.875 -0.445 -1.028
H -0.421 -2.225 0.878
H -0.454 -2.360 -0.754

Saddle point (Å), 251 kJ/mol above the start
C -0.954 1.205 -0.903
O -0.809 0.157 0.049
C 0.759 -0.630 0.214
N 0.244 -1.842 -0.089
C 1.243 -0.313 1.547
N 1.642 -0.089 2.609
H -0.400 0.983 -1.817
H -0.593 2.134 -0.468
H -2.011 1.309 -1.138
H 1.274 -0.088 -0.575
H 0.060 -2.371 0.757
H -0.805 -1.001 -0.304

Product (Å), 52 kJ/mol from the start
C -1.470 1.225 -1.766
O -0.362 0.837 -0.979
C 1.052 -0.657 1.227
N 0.326 -1.475 0.579
C 1.859 -1.030 2.370
N 2.496 -1.347 3.282
H -1.432 0.786 -2.764
H -1.435 2.305 -1.866
H -2.418 0.952 -1.299
H 1.078 0.382 0.920
H 0.382 -2.416 0.964
H -0.426 -0.105 -0.788

Changing bonds at start, saddle and product (Å; atoms numbered as listed): O2–C3 1.41, 1.76, 3.02; N4–H12 1.01, 1.36, 2.08; O2–H12 2.56, 1.21, 0.96


CC[C@@H]1C[C@](O)(Br)N[C@H]1C → Br.CC[C@@H]1CC(=O)N[C@H]1C (loss of hydrogen bromide)

Start (Å)
C -1.238 0.293 2.584
C -0.046 -0.133 1.739
C -0.110 0.406 0.318
C -1.239 -0.209 -0.538
C -0.510 -0.793 -1.739
O -1.141 -0.870 -2.946
Br -0.145 -2.850 -1.198
N 0.678 -0.106 -1.826
C 1.182 0.131 -0.478
C 2.185 1.263 -0.442
H -1.162 -0.095 3.598
H -2.174 -0.072 2.160
H -1.302 1.380 2.643
H 0.016 -1.223 1.694
H 0.876 0.215 2.211
H -0.253 1.489 0.359
H -1.918 0.552 -0.920
H -1.817 -0.961 -0.009
H -1.816 -1.550 -2.887
H 1.328 -0.462 -2.512
H 1.640 -0.789 -0.092
H 1.737 2.174 -0.837
H 3.070 1.027 -1.031
H 2.506 1.444 0.583

Saddle point (Å), 10 kJ/mol above the start
C -1.284 0.387 2.548
C -0.066 -0.055 1.751
C -0.107 0.439 0.313
C -1.242 -0.183 -0.526
C -0.557 -0.547 -1.808
O -1.149 -0.865 -2.945
Br -0.308 -3.168 -1.205
N 0.675 -0.120 -1.820
C 1.181 0.113 -0.463
C 2.239 1.191 -0.420
H -1.227 0.037 3.577
H -2.203 -0.009 2.115
H -1.364 1.474 2.567
H 0.006 -1.145 1.738
H 0.841 0.320 2.231
H -0.225 1.526 0.312
H -2.041 0.521 -0.760
H -1.674 -1.072 -0.077
H -1.529 -1.752 -2.791
H 1.274 -0.372 -2.592
H 1.582 -0.845 -0.119
H 1.848 2.133 -0.800
H 3.116 0.912 -1.003
H 2.561 1.342 0.610

Product (Å), -49 kJ/mol from the start
C -1.287 0.195 2.481
C 0.075 0.122 1.807
C -0.003 0.360 0.309
C -0.807 -0.691 -0.461
C -0.153 -0.730 -1.825
O -0.582 -1.262 -2.842
Br -3.137 -2.967 -2.181
N 1.025 -0.083 -1.732
C 1.369 0.357 -0.386
C 2.070 1.699 -0.383
H -1.207 0.010 3.551
H -1.971 -0.546 2.067
H -1.737 1.177 2.342
H 0.524 -0.860 1.982
H 0.746 0.857 2.257
H -0.454 1.341 0.125
H -1.870 -0.484 -0.546
H -0.702 -1.684 -0.016
H -1.977 -2.173 -2.576
H 1.676 -0.101 -2.499
H 2.012 -0.391 0.092
H 1.455 2.445 -0.885
H 3.033 1.645 -0.889
H 2.251 2.026 0.640

Changing bonds at start, saddle and product (Å; atoms numbered as listed): C5–Br7 2.16, 2.70, 3.75; O6–H19 0.96, 0.98, 1.69; Br7–H19 2.71, 2.45, 1.46